Isomers, calculated energies in kcal/mol (gas phase, electronic energies; best shapes found; ±0.8 kcal/mol)

| isomer | energy |
|---|---|
| O=C[C@@H]1CCO[C@H]1CC(F)(F)F | 0 |
| O=C[C@@H]1CCO[C@@H]1CC(F)(F)F | 0 |
| O=C[C@@]1(CCO)C[C@@H]1C(F)(F)F | 13 |
| O/C=C(/C=C\C(F)(F)F)CCO | 13 |
| O=CC(/C=C\C(F)(F)F)CCO | 14 |